Isomers by computed energy, kJ/mol (gas phase, no zero-point energy; best shapes found; machine-learned potential, ±3 kJ/mol)

CC(C(=O)Cl)C1OCCO1 < C[C@H]1OCCO[C@H]1C(=O)Cl < C[C@H]1OCCO[C@]1(Cl)C=O < C=CO[C@H](C)[C@@H](O)C(=O)Cl < C=CC(OCCO)C(=O)Cl < CC1OCCO/C1=C(/O)Cl < C=COCCO/C=C(\O)Cl
0, 22, 46, 55, 81, 99, 178

C=NC(C)C1=NCCC1=O < C=NC(C)C1=NCC=C1O < C=NC(C)C1=C(O)CC=N1 < C=NC(C)C(=C=O)/N=C\C
0, 12, 24, 120